Computed barriers for different R in [R]COC(=O)OC with hydroxide (hydrogen transfer between molecules) (gas phase, no zero-point energy; relative to the pair in contact; products in contact; lowest routes found; from a machine-learned potential)

R = vinyl: C=CCOC(=O)OC.[OH-] → C=CCOC(=O)O[CH2-].O

| R | barrier (kJ/mol) | reaction energy (kJ/mol) |
|---|---|---|
| vinyl | 25 ± 2 | 18 ± 2 |
| H | 26 ± 1 | 20 ± 1 |
| phenoxy | 27 ± 2 | 23 ± 2 |
| cyanomethyl | 27 ± 3 | 23 ± 3 |
| chloro | 41 ± 2 | 33 ± 2 |
| bromo | 41 ± 2 | 34 ± 2 |
| ethyl | 47 ± 2 | 41 ± 2 |
| dimethylphosphino | 51 ± 3 | 48 ± 3 |
| 2-furyl | 58 ± 2 | 55 ± 2 |
| dimethylamino | 60 ± 3 | 53 ± 3 |
| 4-fluorophenyl | 75 ± 4 | 69 ± 4 |